Loss of isocyanic acid: 6 computed examples (gas phase, electronic energies; products apart; closed-shell steps only; from a machine-learned potential, ±0.6 kcal/mol)

barrier, reaction energy in kcal/mol
C/N=C(\C)SC(=N)O | C/N=C(\C)S.N=C=O | 53.7 | +6.1
C#CCOC(N)=O | C#CCO.N=C=O | 55.6 | +22.9
NC(=O)CC(O)F | CC(O)F.N=C=O | 89.3 | +17.9
C=C(C)CC(O)C(N)=O | C=C(C)CCO.N=C=O | 92.0 | +20.4
C=CCCC(O)C(N)=O | C=CCCCO.N=C=O | 88.6 | +19.4
C=C[C@@H](C)[C@H](C)C(N)=O | C=CC(C)CC.N=C=O | 86.0 | +16.4